Calculated start, saddle point and product (electronic energies, gas phase; ±0.6 kcal/mol)

CC1C=NC(Cl)(Cl)C1=O → CC1=CN=C(Cl)C1=O.Cl (loss of hydrogen chloride)

14
reactant, positions in Å
C 1.659 -0.392 -0.752
C 0.624 0.180 0.205
C -0.183 1.329 -0.323
N -1.456 1.278 -0.196
C -1.797 0.039 0.472
Cl -3.065 -0.804 -0.395
Cl -2.295 0.397 2.137
C -0.493 -0.795 0.539
O -0.410 -1.967 0.756
H 2.450 0.332 -0.938
H 1.200 -0.657 -1.702
H 2.100 -1.290 -0.324
H 1.102 0.473 1.146
H 0.267 2.188 -0.809

14
transition state, 39.5 kcal/mol above the reactant
C 1.871 -0.232 -0.214
C 0.422 0.120 -0.050
C -0.242 1.199 -0.671
N -1.600 1.142 -0.638
C -1.903 -0.037 -0.141
Cl -3.471 -0.575 0.071
Cl -1.139 0.252 2.345
C -0.676 -0.940 -0.060
O -0.599 -2.127 -0.109
H 2.489 0.662 -0.172
H 2.045 -0.731 -1.165
H 2.184 -0.905 0.581
H 0.093 0.400 1.126
H 0.229 2.082 -1.083

14
product, +7.5 kcal/mol relative to the reactant
C 1.955 -0.830 -0.800
C 0.598 -0.345 -0.437
C 0.151 0.876 -0.119
N -1.275 0.943 0.182
C -1.707 -0.246 0.068
Cl -3.301 -0.742 0.325
Cl -1.431 2.983 2.686
C -0.596 -1.222 -0.352
O -0.703 -2.400 -0.546
H 2.605 -0.009 -1.092
H 1.887 -1.538 -1.625
H 2.419 -1.354 0.035
H -1.608 2.395 1.541
H 0.712 1.795 -0.048

Changing bonds at start, saddle and product (Å; atoms numbered as listed): C2-H13 1.09, 1.25, 4.04; C5-Cl7 1.77, 2.62, 4.17; Cl7-H13 3.54, 1.74, 1.30